Easiest calculated reactions found for C#CC(F)F, by partner (electronic energies, gas phase; reactants and products apart; closed-shell steps only; from a machine-learned potential, ±0.6 kcal/mol)

dimethylborane: CB(C)/C=C/C(F)F, barrier 5.7 kcal/mol, ΔE -55.1 kcal/mol
furan: FC(F)C1=C[C@@H]2C=C[C@H]1O2, barrier 21.7 kcal/mol, ΔE -18.2 kcal/mol
pyrrole: FC(F)C1=C[C@@H]2C=C[C@H]1N2, barrier 25.1 kcal/mol, ΔE -11.3 kcal/mol
hydrazine: N[NH2+]/C=[C-]/C(F)F, barrier 26.9 kcal/mol, ΔE 17.7 kcal/mol
formic acid: O=CO/C=C/C(F)F, barrier 29.9 kcal/mol, ΔE -29.9 kcal/mol
methyl vinyl ether: COCCC=C=C(F)F, barrier 30.6 kcal/mol, ΔE -17.2 kcal/mol
boron trifluoride: F/C=C(\B(F)F)C(F)F, barrier 36.9 kcal/mol, ΔE -0.9 kcal/mol
silane: C=C([SiH3])C(F)F, barrier 46.2 kcal/mol, ΔE -49.2 kcal/mol
hydrogen chloride: C=C(Cl)C(F)F, barrier 47.3 kcal/mol, ΔE -34.2 kcal/mol
phosphine: C=C(P)C(F)F, barrier 49.0 kcal/mol, ΔE -43.9 kcal/mol
hydrogen fluoride: C=C(F)C(F)F, barrier 51.0 kcal/mol, ΔE -29.3 kcal/mol
trimethylphosphine: C.CP(C)C#CC(F)F, barrier 88.5 kcal/mol, ΔE -9.3 kcal/mol